Calculated reactions, lowest barriers found (electronic energies, gas phase; relative to separate molecules; machine-learned potential)

O[C]CCCO
  OC1CCCO1   activation energy 55 ± 1 kJ/mol; energy change -249 ± 1 kJ/mol
  OC[C@H]1C[C@H]1O   activation energy 116 ± 1 kJ/mol; energy change -145 ± 1 kJ/mol

FC1C=CCC1.c1ccncc1
  F[C@H]1CC[C@@H]2[C@@H]3C=C[C@@H](N=C3)[C@@H]21   activation energy 122 ± 4 kJ/mol; energy change -22 ± 4 kJ/mol
  F[C@H]1CC[C@@H]2[C@H]1C1C=CN2C=C1   activation energy 197 ± 4 kJ/mol; energy change 62 ± 4 kJ/mol
  F[C@H]1CCC=C1[C@H]1C=CCC=N1   activation energy 229 ± 4 kJ/mol; energy change 32 ± 4 kJ/mol
  F[C@H]1CCC=C1[C@H]1C=CCN=C1   activation energy 235 ± 4 kJ/mol; energy change 35 ± 4 kJ/mol
  F[C@]1([C@H]2C=CC=CN2)C=CCC1   activation energy 236 ± 9 kJ/mol; energy change 17 ± 4 kJ/mol
  FC1=C[C@H]([C@@H]2C=NC=CC2)CC1   activation energy 238 ± 4 kJ/mol; energy change 43 ± 4 kJ/mol
  F[C@H]1C=C[C@H]([C@@H]2C=CCC=N2)C1   activation energy 293 ± 4 kJ/mol; energy change 31 ± 4 kJ/mol